Calculated reactions and barriers (gas phase, no zero-point energy; reactants and products apart; from a machine-learned potential, ±3 kJ/mol)

C#[C:3][C:2](N)=O.S=COCC[NH2:1]>>C#[CH:3].N[C:2](=O)[NH:1]CCOC=S
broken N1-H4, C2-C3; formed N1-C2, H4-C3
reaction energy -39 kJ/mol, barrier 218 kJ/mol

C#CC(=O)[NH2:3].NCC[O:1][CH:2]=S>>C#CC(=O)[NH:3][CH:2]=S.NCC[OH:1]
broken O1-C2, N3-H4; formed O1-H4, C2-N3
reaction energy 0 kJ/mol, barrier 238 kJ/mol

CC(C#N)[SiH3:1].C[C:2](N)=[O:3]>>C[C@H](C#N)[SiH2:1][O:3][C@H:2](C)N
broken Si1-H4; formed Si1-O3, H4-C2
reaction energy -116 kJ/mol, barrier 113 kJ/mol

CC([SiH3])[C:1]#[N:2].NC([CH3:3])=[O:4]>>CC([SiH3])[C:1](=[NH:2])[O:4]C(N)=[CH2:3]
broken C3-H5; formed C1-O4, N2-H5
reaction energy 73 kJ/mol, barrier 179 kJ/mol

C[C:2](N)=[O:3].N#CC([SiH3])[CH3:1]>>C[C@@:2](N)([CH2:1][C@@H]([SiH3])C#N)[OH:3]
broken C1-H4; formed C1-C2, H4-O3
reaction energy 6 kJ/mol, barrier 294 kJ/mol